Isomers, calculated energies in kJ/mol (electronic energies, gas phase; best shapes found; ±3 kJ/mol)

CC[C@]1(S)NC[C@@H](N)O1 < CCC1(S)NCCNO1 < CCC1([S-])[NH2+]CCNO1 < CC/C(S)=N/CC[NH2+][O-]
0, 162, 239, 255

---

CN1CC1CC(=O)Cl < CN1O[C@@]2(Cl)C[C@@H]1C2 < C[NH+]1OC2(Cl)[CH-]C1C2
0, 178, 456

---

COC1=CCC(C=N)(OC)N1 < COC1=CC[C@]2(N1)OC[C@@H]2N < COC1=CCC(OCC=N)N1
0, 5, 11

---

C=CN=C=C(C)C=O < CC(=C=O)C1=NC1C < CC(=O)/C(C)=C1C=N\1
0, 38, 68